Ring closure (ring of 4), calculated (electronic energies, gas phase; closed-shell steps only; ±3 kJ/mol)

(barrier, reaction energy; kJ/mol)
C=C(N)C(=C=CCl)CBr → NC1=C(CBr)/C(=C/Cl)C1: 119, -50
O=C=CC(=S)Cl → O=C1C=C(Cl)S1: 30, 16
C[SiH2]C(=O)C(F)=C=O → C[SiH2]C1=C(F)C(=O)O1: 43, 10
C=C(C=S)C(=C=O)CC → CCC1=C(C=S)CC1=O: 129, -1
C=C(Br)C1=C(O)CCC1 → OC12CCCC1=C(Br)C2: 231, 94
C=CC1=P(C)=C1 → CP1C2=CCC21: 273, 155
C=C(S)/C(C)=C/OC → COC1CC(S)=C1C: 136, 20
C=C(N=O)C(N)C(=S)Cl → NC(C(=S)Cl)C1=NOC1: 164, -3
N/C(O)=C\N=O → NC1(O)C=NO1: 97, 21
CC(=C=O)/C=C(\C)CN → CC1=CC(C)(CN)C1=O: 128, -13